Partners for N=C=NCC=O: lowest calculated barriers found (gas phase, electronic energies; reactants and products apart; from a machine-learned potential, ±0.7 kcal/mol)

| partner | products | barrier (kcal/mol) | reaction energy (kcal/mol) |
|---|---|---|---|
| 2-methoxybutadiene | COC1=CCC(=N)N(CC=O)C1 | 35.5 | -33.0 |
| water | N=C=NCC(O)O | 35.9 | -12.7 |
| methanethiol | CSC(=N)NCC=O | 35.4 | -23.9 |
| isoprene | CC(C)=CCC(=O)CN=C=N | 40.4 | -28.2 |
| hydrogen cyanide | N=C=N/C=C\OC=N | 36.2 | -3.7 |
| pyrrole | N#CN(CC=O)C1CC=CN1 | 27.9 | -0.3 |
| formic acid | N=C=NCC(O)OC=O | 9.4 | -12.5 |
| trimethylphosphine | C[PH](C)(C)N=C=NCC=O | 13.5 | 8.5 |
| pyridine | N#CNCC=O.c1ccncc1 | 16.4 | -3.7 |
| hydrogen bromide | N/C(Br)=N/CC=O | 4.5 | -19.9 |